Calculated relative energies of isomers, eV (gas phase, electronic energies; best shapes found; ±0.02 eV)

| isomer | energy |
|---|---|
| C=C1B(S)OC1C | 0.00 |
| C=C(BS)C(C)=O | 0.67 |
| C=C=C(C)OBS | 0.83 |
| CC(=O)C1CB1S | 1.12 |
| C=C1BSC1(C)O | 1.16 |

| isomer | energy |
|---|---|
| CCC1CCC(O)=C1C | 0.00 |
| CC/C=C(\C)C(=O)CC | 0.16 |
| C/C=C/C(C)=C(/O)CC | 0.58 |
| C/C=C(O)\C(C)=C/CC | 0.73 |

| isomer | energy |
|---|---|
| C[C@@H]1NC(=S)[C@H](F)O1 | 0.00 |
| C[C@@H]1N=C(S)[C@H](F)O1 | 0.23 |
| C=CNC(=S)C(O)F | 0.36 |
| CC1NC(S)=C(F)O1 | 1.06 |
| C=COC(F)C(=N)S | 1.31 |
| C/C=[NH+]/C(F)([S-])C=O | 1.47 |

| isomer | energy |
|---|---|
| FCN1CCC1=S | 0.00 |
| C=C/C(S)=N/CF | 0.30 |
| C=C/C(S)=N\CF | 0.39 |
| FCN1CC=C1S | 1.01 |
| FC[NH+]1CC=C1[S-] | 1.43 |
| FC[N+]1=C(S)C[CH-]1 | 2.42 |

| isomer | energy |
|---|---|
| CC1=C=C[SiH2]C(C)C1 | 0.00 |
| CC1=C=CCC(C)[SiH2]1 | 0.05 |
| CC#C[C@@H]1C[C@@H](C)[SiH2]1 | 0.17 |
| C=C=C=CCC(C)[SiH3] | 0.91 |

| isomer | energy |
|---|---|
| CC(C)(O)C(=O)C=C1CC1 | 0.00 |
| C=CC=C=C(O)C(C)(C)O | 0.27 |
| CC1(C)OC(C2CC2)=C1O | 0.66 |
| CC(C)(O)C(O)=C=C1CC1 | 1.08 |

| isomer | energy |
|---|---|
| O=C1S[C@@H]2OC=N[C@H]12 | 0.00 |
| O=C1OC=NC1C=S | 0.15 |
| O=C/N=C1\CSC1=O | 0.32 |
| O=CC1N=COC1=S | 0.42 |
| O=C=C/N=C\OC=S | 1.46 |
| O=CN1C(=O)C1C=S | 1.56 |

| isomer | energy |
|---|---|
| C1=NCNS1 | 0.00 |
| N=C/N=C\S | 0.09 |
| C1=NNCS1 | 0.38 |
| C=[NH+]/N=C\[S-] | 1.06 |
| S=CN1CN1 | 1.76 |
| C1NC2SN12 | 1.80 |

| isomer | energy |
|---|---|
| C[C@@H]1CCP[C@H]1[SiH3] | 0.00 |
| CCP1[C@H](C)[C@@H]1[SiH3] | 0.60 |
| C=CC([SiH3])PCC | 0.85 |
| CCP[C@@H]1[SiH2][C@@H]1C | 1.23 |

| isomer | energy |
|---|---|
| COCC(O)C(N)=S | 0.00 |
| N[C@@]1(S)COC[C@@H]1O | 0.18 |
| COCC(O)C(=N)S | 0.62 |
| COC[C@@H]1O[C@@]1(N)S | 1.46 |